Loss of ethylene: 6 computed examples (electronic energies, gas phase; products apart; closed-shell steps only)

(reaction energy, barrier; kJ/mol)
CCC(N=O)(OCF)[SiH2]C → C=C.C[SiH2]/C(=N\O)OCF: 39 ± 3, 205 ± 3
CCSC(=C=C=NOC)N=O → C=C.CON=C=CC(=S)N=O: 73 ± 9, 205 ± 9
C=CC(CC)(CO)C(=C)F → C=C.C=C(F)/C(=C\C)CO: 93 ± 3, 248 ± 3
CCSC(O)OCO → C=C.OCOC(O)S: 117 ± 2, 319 ± 2
C=CSCCCCl → C=C.S=CCCCl: 102 ± 2, 337 ± 9
C[C@H]1C[C@@H]1[C@H](C)C=O → C=C.C=CC(C)C=O: 94 ± 1, 409 ± 1